Reactions found by calculation (electronic energies, gas phase; products apart, ions in contact; closed-shell steps only)

reactant: CCC[C@@H:1]([Cl:2])[C@@H:3](N)[C@H](C)[NH2:4]
product: CCC/[CH:1]=[C:3](/N)C(C)[NH3+:4].[Cl-:2]
bonds: broken C1–Cl2, C3–H5; formed N4–H5
reaction energy: 34.2 ± 0.7 kcal/mol
barrier: 65.0 ± 0.7 kcal/mol

reactant: CCC[C@@H:1](Cl)[C@H]([C@H](C)N)[NH2:2]
product: CCC[C-:1](Cl)[C@H]([C@H](C)N)[NH3+:2]
bonds: broken C1–H3; formed N2–H3
reaction energy: 64.2 ± 0.7 kcal/mol
barrier: 70.3 ± 0.7 kcal/mol

reactant: CCC[C@@H](Cl)[C@@H](N)[C@H:1]([CH3:2])[NH2:3]
product: CCC[C@@H](Cl)[C@@H](N)[CH:1]=[NH:3].[CH4:2]
bonds: broken C1–C2, N3–H4; formed C2–H4
reaction energy: 16.3 ± 0.7 kcal/mol
barrier: 87.5 ± 2.1 kcal/mol

reactant: CCC[C@@H:1](Cl)[C@H:2]([C@H](C)N)[NH2:3]
product: CC(N)[CH:2]=[NH:3].CCC[CH2:1]Cl
bonds: broken C1–C2, N3–H4; formed C1–H4
reaction energy: 19.6 ± 0.7 kcal/mol
barrier: 104.8 ± 0.7 kcal/mol

reactant: CC[NH:4][CH:3]1C(=[CH2:1])[NH:2]1
product: CC/[N:4]=[CH:3]/C([CH3:1])=[NH:2]
bonds: broken N2–C3, N4–H5; formed C1–H5
reaction energy: -34.8 ± 0.5 kcal/mol
barrier: 22.9 ± 0.5 kcal/mol

reactant: C=C1[NH:1][CH:2]1NCC
product: C=C([NH-:1])/[CH:2]=[NH+]/CC
bonds: broken N1–C2
reaction energy: -1.4 ± 2.1 kcal/mol
barrier: 23.4 ± 2.1 kcal/mol

reactant: C=C1C([NH:2]CC)[NH:1]1
product: C=C1C([NH2+:2]CC)[N-:1]1
bonds: broken N1–H3; formed N2–H3
reaction energy: 31.7 ± 0.5 kcal/mol
barrier: 46.8 ± 0.5 kcal/mol

reactant: CCNC1[C:2](=[CH2:1])[NH:3]1
product: CCN[C@@H]1[C@H:2]2[CH2:1][N:3]12
bonds: broken N3–H4; formed C1–N3, C2–H4
reaction energy: 6.6 ± 0.5 kcal/mol
barrier: 70.4 ± 0.6 kcal/mol

reactant: FC([N:3]([CH2:2][CH3:1])[OH:4])=[O:5]
product: F/C(=[N:3]/[OH:4])[OH:5].[CH2:1]=[CH2:2]
bonds: broken C1–H6, C2–N3, O4–H7; formed O4–H6, O5–H7
reaction energy: 35.6 ± 0.5 kcal/mol
barrier: 63.7 ± 0.5 kcal/mol

reactant: C[CH2:1][N:2](C(=O)F)[OH:3]
product: C/[CH:1]=[N:2]\C(=O)F.[OH2:3]
bonds: broken C1–H4, N2–O3; formed O3–H4
reaction energy: -20.4 ± 0.5 kcal/mol
barrier: 70.8 ± 0.5 kcal/mol

reactant: C[CH2:1][N:2](O)C(F)=[O:3]
product: C[CH2:1][O:3]/C(F)=[N:2]/O
bonds: broken C1–N2; formed C1–O3
reaction energy: 20.0 ± 0.5 kcal/mol
barrier: 76.3 ± 0.5 kcal/mol